Calculated reaction energies (electronic energies, gas phase; relative to separate molecules; products apart, ions in contact; closed-shell steps only)

**CC1(C)COCC1O**
  CC1(C)C=COC1.O   reaction energy +39 ± 1 kJ/mol
  COCC(C)(C)C=O   reaction energy +34 ± 1 kJ/mol
  CC(C)COCC=O   reaction energy +42 ± 1 kJ/mol
  C[C@@H]1COC[C@@]1(C)O   reaction energy -9 ± 1 kJ/mol
**CC(N)C(=O)N=S**
  CC=[NH2+].O=C=N[S-]   reaction energy +38 ± 9 kJ/mol
  CC1(N)[SH+]N=C1[O-]   reaction energy +13 ± 9 kJ/mol
  CC(N)C12N=S1O2   reaction energy +5 ± 9 kJ/mol
**CC1CON(C)C1(C)C**
  C=NC(C)(C)C(C)CO   reaction energy -99 ± 3 kJ/mol
  CC1[CH-]O[NH+](C)C1(C)C   reaction energy +290 ± 3 kJ/mol
**CC1(S)C=CN1.O=C1C(F)=C1Cl**
  CC1([SH+]C(=O)/C(F)=[C-]/Cl)C=CN1   reaction energy +32 ± 4 kJ/mol
  C[C@@]1(S)N=C[C@H]1[C@@]1(O)C(F)=C1Cl   reaction energy -64 ± 4 kJ/mol
  C[C@@]1(S)N[C@H]2[C@@H]1OC1=C(F)[C@@]12Cl   reaction energy +5 ± 4 kJ/mol